Loss of propene, calculated (gas phase, no zero-point energy; products apart; closed-shell steps only; from a machine-learned potential)

barrier, reaction energy in kcal/mol
C=C(OCCC)C(Cl)C=O → C=CC.CC(=O)C(Cl)C=O: 48.5 ± 0.7, +6.9 ± 0.7
CC(N)C#CC(C)(C)C(C)C → C=CC.CC(C)=C=CC(C)N: 63.2 ± 0.8, +23.4 ± 0.8
C=CCC(C)C[SiH2]C → C/C=C\[SiH2]C.C=CC: 56.0 ± 0.6, +22.2 ± 0.6
C=CC[C@H](Br)[C@H](F)CC → C=CC.CC/C(F)=C\Br: 65.8 ± 0.6, +26.7 ± 0.6
CCCO/C(C=O)=C/CS → C=CC.O=CC(=O)CCS: 53.1 ± 0.7, +8.7 ± 0.7
C/C=C\CN/[Si-]=[NH+]/O → C=CC.C=N/[Si-]=[NH+]/O: 85.4 ± 2.1, +31.9 ± 0.6
C/C=C/C(C)(CN)NC → C/N=C(/C)CN.C=CC: 104.0 ± 0.6, +19.1 ± 0.6
C=CCC(C)C[SiH2]C → C=CC.C=CC[SiH2]C: 58.7 ± 0.6, +22.2 ± 0.6
C=CCC(C)(N)C(C)(C)CC → C=CC.CCC(C)(C)C(C)=N: 94.8 ± 0.8, +12.3 ± 0.8